Calculated reactions, lowest barriers found (gas phase, no zero-point energy; products apart; from a machine-learned potential, ±0.6 kcal/mol)

reaction, reaction energy, barrier (kcal/mol)
C=C[C@H](S)[C@H]1BC1 >> C[C@@H]1BC=C[C@@H]1S  -41.8  9.1
C=C[C@H](S)[C@H]1BC1 >> BC/C=C(/S)C=C  -17.2  12.2
C=C[C@H](S)[C@H]1BC1 >> B1C=C1.C/C=C/S  +5.8  41.5
C=C[C@H](S)[C@H]1BC1 >> C[C@H]1S[C@@H]1[C@H]1BC1  -7.6  54.2
C[C@H]1C[C@H]2OC(=O)[C@@]12Br >> CC(CC=O)C(Br)=C=O  +8.0  38.9
C[C@H]1C[C@H]2OC(=O)[C@@]12Br >> CC1CC=C1Br.O=C=O  -12.2  43.9
C[C@H]1C[C@H]2OC(=O)[C@@]12Br >> C[C@H]1C[C@@]1(C=O)C(=O)Br  -5.7  63.4
C[C@H]1C[C@H]2OC(=O)[C@@]12Br >> C=CCC1OC(O)=C1Br  +30.6  65.2